C=C=CC1CO1 with 4 partners: lowest computed barriers found (electronic energies, gas phase; relative to separate molecules)

| partner | products | barrier (kcal/mol) | reaction energy (kcal/mol) |
|---|---|---|---|
| hydroxyborane | C=C[C@@H](BO)[C@@H]1CO1 | 15.5 ± 0.6 | -42.7 ± 0.6 |
| hydrazine | [CH2-]/C(=C\C1CO1)[NH2+]N | 23.0 ± 0.6 | 18.1 ± 0.6 |
| methanethiol | C=C=CC(CO)SC | 41.6 ± 2.1 | -33.5 ± 0.6 |
| ethanol | C=C(CC1CO1)OCC | 46.8 ± 0.4 | -34.2 ± 0.4 |